Easiest reactions found, calculated (gas phase, no zero-point energy; reactants and products apart; ±3 kJ/mol)

Reactions of C1=CCC=C1.O=C1C=C(C2CC2)C(=O)O1

| product | barrier (kJ/mol) | reaction energy (kJ/mol) |
|---|---|---|
| O=C1OC(=O)[C@]2(C3CC3)[C@@H]3C=C[C@@H](C3)[C@H]12 | 48 | -109 |


Reactions of C=[N+]=[N-].O=C1C=CC(=O)O1

| product | barrier (kJ/mol) | reaction energy (kJ/mol) |
|---|---|---|
| O=C1OC(=O)[C@@H]2CN=N[C@H]12 | 29 | -137 |
| O=C1C=CC2(CN=NO2)O1 | 63 | -5 |
| O=C1C=CC2(N=NCO2)O1 | 95 | -58 |
| C=NN1[C@@H]2C(=O)OC(=O)[C@@H]21 | 136 | 5 |
| C#[N+][N-]C1CC(=O)OC1=O | 166 | 36 |
| C#[N+][N-]C1(O)C=CC(=O)O1 | 191 | 83 |
| C=[N+]1N=CC=C1[O-].O=C=O | 202 | -89 |


Reactions of C=[N+]=[N-].O=C1C=C(c2ccccc2)C(=O)O1

| product | barrier (kJ/mol) | reaction energy (kJ/mol) |
|---|---|---|
| O=C1OC(=O)[C@@]2(c3ccccc3)N=NC[C@@H]12 | 30 | -119 |
| O=C1OC(=O)[C@@]2(c3ccccc3)CN=N[C@@H]12 | 41 | -113 |
| O=C1C=C(C2=CC=C[C@@H]3N=NC[C@H]23)C(=O)O1 | 94 | -27 |